Computed reactant, transition state and product (gas phase, no zero-point energy; from a machine-learned potential, ±0.7 kcal/mol)

C[C@H](Br)S[C@H](C)NO → C/C=[NH+]\[O-].CC(S)Br

Start (Å)
C 0.782 1.991 -0.991
C 1.628 0.839 -0.493
Br 2.024 -0.356 -2.026
S 1.006 -0.043 0.935
C -0.767 -0.342 0.519
C -1.407 -0.893 1.779
N -0.996 -1.217 -0.605
O -0.368 -2.472 -0.417
H 1.314 2.530 -1.771
H -0.161 1.648 -1.408
H 0.574 2.670 -0.163
H 2.614 1.179 -0.194
H -1.211 0.616 0.253
H -1.294 -0.194 2.605
H -0.953 -1.844 2.051
H -2.464 -1.061 1.589
H -0.589 -0.822 -1.447
H 0.576 -2.280 -0.295

Saddle point (Å), 31 kcal/mol above the start
C 1.386 1.832 -1.033
C 2.065 0.619 -0.430
Br 2.472 -0.630 -1.926
S 1.157 -0.162 0.903
C -1.656 -0.340 0.430
C -1.658 -0.926 1.789
N -1.359 -1.005 -0.643
O -0.481 -2.018 -0.588
H 2.008 2.284 -1.804
H 0.433 1.552 -1.479
H 1.199 2.560 -0.245
H 3.056 0.872 -0.066
H -2.164 0.599 0.247
H -1.234 -0.216 2.493
H -1.093 -1.851 1.822
H -2.697 -1.117 2.072
H -1.445 -0.578 -1.556
H 0.320 -1.527 -0.066

Product (Å), +14 kcal/mol from the start
C 1.723 1.118 -0.872
C 2.659 0.136 -0.198
Br 3.491 -0.989 -1.585
S 1.880 -0.831 1.092
C -2.453 0.007 0.200
C -1.980 -0.365 1.553
N -1.861 -0.469 -0.856
O -0.856 -1.254 -0.880
H 2.250 1.682 -1.639
H 0.896 0.579 -1.329
H 1.329 1.806 -0.124
H 3.505 0.633 0.265
H -3.288 0.662 0.007
H -1.062 0.169 1.808
H -1.744 -1.429 1.579
H -2.737 -0.137 2.296
H -2.238 -0.201 -1.765
H 0.795 -1.167 0.370

Bond lengths, start to saddle to product (Å; atoms in order): S4–C5 1.85, 2.86, 4.50; O8–H18 0.97, 1.07, 2.07; S4–H18 2.59, 1.87, 1.35


N=C1C(=S)C2=CC1CCO2 → C=C.N=c1ccc(=O)c1=S (retro-[4+2] cycloaddition)

Start (Å)
N -1.217 -0.610 2.268
C -0.726 -0.670 1.102
C 0.487 -1.419 0.622
S 1.579 -2.176 1.547
C 0.488 -1.139 -0.819
C -0.772 -0.789 -1.239
C -1.217 0.096 -0.098
C -0.235 1.294 -0.450
C 1.258 0.905 -0.675
O 1.517 -0.407 -1.348
H -0.683 -1.231 2.883
H -0.930 -0.480 -2.263
H -2.251 0.419 -0.018
H -0.623 1.763 -1.355
H -0.255 2.039 0.348
H 1.777 0.855 0.282
H 1.741 1.641 -1.310

Saddle point (Å), 17 kcal/mol above the start
N -1.235 -0.585 2.231
C -0.731 -0.723 1.075
C 0.478 -1.491 0.647
S 1.515 -2.285 1.598
C 0.553 -1.181 -0.801
C -0.728 -0.832 -1.250
C -1.208 -0.019 -0.160
C -0.177 1.428 -0.338
C 1.213 1.247 -0.694
O 1.592 -0.676 -1.332
H -0.716 -1.173 2.889
H -0.903 -0.584 -2.289
H -2.207 0.395 -0.125
H -0.731 1.998 -1.075
H -0.295 1.825 0.667
H 1.952 1.153 0.088
H 1.567 1.591 -1.651

Product (Å), -39 kcal/mol from the start
N -1.488 -0.763 2.026
C -1.008 -0.923 0.858
C 0.352 -1.401 0.464
S 1.527 -1.893 1.442
C 0.381 -1.348 -1.056
C -0.967 -0.895 -1.469
C -1.735 -0.653 -0.392
C 0.442 2.163 0.072
C 1.668 1.737 -0.220
O 1.316 -1.624 -1.764
H -0.776 -1.026 2.714
H -1.243 -0.779 -2.505
H -2.756 -0.303 -0.390
H -0.235 2.499 -0.702
H 0.078 2.190 1.090
H 2.348 1.400 0.552
H 2.033 1.708 -1.237

Bond lengths, start to saddle to product (Å; atoms in order): C7–C8 1.59, 1.79, 3.59; C9–O10 1.50, 2.06, 3.72


N=C=C(CC(N)F)SSC=N → N=C(NC=S)C(=S)CC(N)F ([3,3] sigmatropic shift)

Start (Å)
N -2.392 -0.078 -1.945
C -1.655 -0.240 -0.988
C -0.982 -0.483 0.122
C -0.925 0.511 1.249
C 0.443 1.122 1.500
N 0.347 2.246 2.353
F 1.262 0.120 2.058
S -0.264 -2.089 0.186
S 1.689 -1.819 -0.366
C 1.619 -1.720 -2.119
N 0.555 -1.597 -2.802
H -1.962 0.318 -2.775
H -1.249 0.037 2.179
H -1.614 1.325 1.030
H 0.931 1.409 0.570
H -0.074 1.998 3.239
H 1.254 2.650 2.532
H 2.628 -1.749 -2.534
H 0.786 -1.559 -3.792

Saddle point (Å), 17 kcal/mol above the start
N -1.387 0.395 -2.025
C -0.830 -0.423 -1.259
C -0.708 -0.731 0.060
C -0.962 0.348 1.080
C 0.219 1.272 1.300
N -0.073 2.265 2.263
F 1.324 0.480 1.691
S -0.132 -2.290 0.522
S 1.828 -2.224 -0.176
C 1.444 -1.896 -1.812
N 0.245 -1.597 -2.188
H -0.863 0.778 -2.800
H -1.229 -0.101 2.038
H -1.801 0.962 0.752
H 0.525 1.746 0.369
H -0.344 1.853 3.144
H 0.714 2.878 2.418
H 2.285 -1.907 -2.501
H 0.144 -1.407 -3.180

Product (Å), -13 kcal/mol from the start
N -0.721 0.901 -1.772
C -0.429 -0.271 -1.386
C -0.837 -0.714 -0.016
C -1.042 0.385 0.983
C 0.278 0.935 1.502
N 0.051 2.030 2.369
F 0.937 -0.121 2.156
S -1.101 -2.281 0.297
S 2.486 -0.951 -0.934
C 1.468 -1.636 -2.007
N 0.200 -1.234 -2.235
H -0.412 1.044 -2.732
H -1.612 0.001 1.828
H -1.575 1.206 0.508
H 0.938 1.235 0.691
H -0.524 1.762 3.155
H 0.922 2.404 2.716
H 1.765 -2.474 -2.631
H -0.397 -1.821 -2.795

Changing bonds at start, saddle and product (Å; atoms numbered as listed): S8–S9 2.05, 2.08, 4.02; C2–N11 3.17, 1.84, 1.43